Easiest reactions found, calculated (electronic energies, gas phase; relative to separate molecules; products apart, ions in contact; closed-shell steps only; from a machine-learned potential)

Reactions of C[C@H]1[C@@H](O)[C@H]1O.NC=C1COC1
- C[C@@H]1[C@H](O)[C@@H]1OC1(CN)COC1: barrier 274 ± 4 kJ/mol; reaction energy -69 ± 4 kJ/mol

Reactions of CC1(C)NCSC1(C)C
- C=NC(C)(C)C(C)(C)S: barrier 214 ± 3 kJ/mol; reaction energy 76 ± 3 kJ/mol
- C=C(C)C(C)(C)NCS: barrier 278 ± 3 kJ/mol; reaction energy 94 ± 3 kJ/mol
- CC(C)C(C)(C)SC=N: barrier 365 ± 9 kJ/mol; reaction energy 43 ± 3 kJ/mol
- CC1CSCNC1(C)C: barrier 383 ± 3 kJ/mol; reaction energy 4 ± 3 kJ/mol

Reactions of C/C(P)=C/N.C=NC1CC1=N
- C[C@@H](P)[C@H](N)C/N=C1/CC1=N: barrier 161 ± 3 kJ/mol; reaction energy -40 ± 3 kJ/mol
- C=N[C@@H]1C[C@@H]1N[C@@](C)(P)C=N: barrier 171 ± 3 kJ/mol; reaction energy -98 ± 3 kJ/mol

Reactions of CCC(C#N)(NC)ON
- CCC(=C=N)NC.N=O: barrier 249 ± 3 kJ/mol; reaction energy 240 ± 3 kJ/mol
- C/C=C(/C#N)NC.NO: barrier 272 ± 3 kJ/mol; reaction energy 72 ± 3 kJ/mol
- C=N.CCC(=C=N)ON: barrier 288 ± 3 kJ/mol; reaction energy 223 ± 3 kJ/mol
- C/C=C(/C#N)ON.CN: barrier 322 ± 3 kJ/mol; reaction energy 100 ± 3 kJ/mol
- C/N=C(\C#N)ON.CC: barrier 459 ± 3 kJ/mol; reaction energy 75 ± 3 kJ/mol

Reactions of CC(C)(C#CF)OCN
- CC1(C)[C-]=C(F)[NH2+]CO1: barrier 88 ± 3 kJ/mol; reaction energy 68 ± 3 kJ/mol
- CC(C)=C=CF.NC=O: barrier 160 ± 3 kJ/mol; reaction energy -105 ± 3 kJ/mol
- CC(C)=C=C(F)OCN: barrier 218 ± 3 kJ/mol; reaction energy -87 ± 3 kJ/mol
- C=C(C)C#CF.NCO: barrier 292 ± 3 kJ/mol; reaction energy 62 ± 3 kJ/mol

Reactions of CC(N)O[SiH3].[O-]C1=CC[S+]=C1
- N[C@@H](C[C@H]1SCC=C1O)O[SiH3]: barrier 150 ± 3 kJ/mol; reaction energy -196 ± 3 kJ/mol

Reactions of C=CC(O)(CS)NCC
- C=CC(=O)CS.CCN: barrier 155 ± 3 kJ/mol; reaction energy 42 ± 3 kJ/mol
- C/C=C(\O)NCC.C=S: barrier 179 ± 3 kJ/mol; reaction energy 95 ± 3 kJ/mol
- C=C/C(=C\S)NCC.O: barrier 224 ± 3 kJ/mol; reaction energy 40 ± 3 kJ/mol
- CCN[C@@]1(O)CS[C@@H]1C: barrier 224 ± 9 kJ/mol; reaction energy -29 ± 3 kJ/mol
- C=[C-]C(O)(CS)[NH2+]CC: barrier 294 ± 3 kJ/mol; reaction energy 242 ± 3 kJ/mol
- C=C.CCNC(=O)CS: barrier 308 ± 3 kJ/mol; reaction energy -15 ± 3 kJ/mol
- C[C@@H]1CCN[C@@]1(O)CS: barrier 315 ± 9 kJ/mol; reaction energy -89 ± 3 kJ/mol
- C=CC(O)NCC.C=S: barrier 334 ± 3 kJ/mol; reaction energy 126 ± 3 kJ/mol
- C[C@@H]1CC[C@](O)(CS)N1: barrier 391 ± 3 kJ/mol; reaction energy -93 ± 3 kJ/mol

Reactions of C[C@@H](Br)[C@@](N)(O)Cl
- CC(Br)C(N)=O.Cl: barrier 44 ± 2 kJ/mol; reaction energy -19 ± 2 kJ/mol
- CC(Br)C(=N)O.Cl: barrier 78 ± 2 kJ/mol; reaction energy 33 ± 2 kJ/mol
- Br.CC(N)C(=O)Cl: barrier 173 ± 2 kJ/mol; reaction energy 37 ± 2 kJ/mol
- Br.C=CC(N)(O)Cl: barrier 227 ± 2 kJ/mol; reaction energy 99 ± 2 kJ/mol

Reactions of C[C@@H]1[C@H]2CO[C@@]12F
- C=CC(C)C(=O)F: barrier 131 ± 2 kJ/mol; reaction energy -204 ± 2 kJ/mol
- CC1=C(F)C1CO: barrier 288 ± 9 kJ/mol; reaction energy 61 ± 2 kJ/mol
- C=CC1(F)CCO1: barrier 296 ± 2 kJ/mol; reaction energy -83 ± 2 kJ/mol

Reactions of CC(C)(C)O[N+](=O)/C=C/CN
- CC(C)CO[N+](=O)/C=C/CN: barrier 136 ± 3 kJ/mol; reaction energy 33 ± 3 kJ/mol
- COC(C)(C)[N+](=O)/C=C/CN: barrier 268 ± 3 kJ/mol; reaction energy -53 ± 3 kJ/mol
- CC(C)(C)O.NCC=C=[N+]=O: barrier 319 ± 3 kJ/mol; reaction energy 95 ± 3 kJ/mol

Reactions of C=C1N=N[B-]2(C)C[S+]12
- C=C=[N+]=N[B-]1(C)CS1: barrier 191 ± 2 kJ/mol; reaction energy 189 ± 2 kJ/mol
- C=[B-]1CSC(=C)N=[NH+]1: barrier 249 ± 2 kJ/mol; reaction energy 57 ± 3 kJ/mol
- CB1CSC2=NN1C2: barrier 263 ± 2 kJ/mol; reaction energy 228 ± 2 kJ/mol
- CB1CCC(=S)N=N1: barrier 264 ± 2 kJ/mol; reaction energy 33 ± 2 kJ/mol
- C=C=NNB(C)C=S: barrier 364 ± 2 kJ/mol; reaction energy 43 ± 2 kJ/mol

Reactions of C/C=C(\C)N=S.NCC(N)=C=O
- CC1=NS[C@@](N)(CN)C(=O)[C@@H]1C: barrier 13 ± 4 kJ/mol; reaction energy -287 ± 4 kJ/mol
- CC1=NS[C@@](N)(CN)C(=O)[C@H]1C: barrier 34 ± 4 kJ/mol; reaction energy -286 ± 4 kJ/mol